Retro-[4+2] cycloaddition, calculated reaction energy (gas phase, no zero-point energy; products apart; closed-shell steps only; from a machine-learned potential, ±0.03 eV)

(reaction energy; eV)
ClC1=NOCCO1 | C=C.O=NC(=O)Cl | +1.38
C=C1SN=NC2(Cl)CON12 | C=C([S-])[N+]1=C(Cl)CO1.N#N | -0.86
CCC1OC=C=C(C)N1C=O | CC#CC=O.CC/C=N/C=O | +0.27
O=C=C=C1C=CCN=N1 | C=CC=C=C=C=O.N#N | -1.38
O=C1S[C@]2(SBr)N=N[C@H]12 | BrSC1=NN=C1.O=C=S | +0.68
C=C(CN)C1=CCSCS1 | C=CC(=S)C(=C)CN.C=S | +1.76
CC1CC(S)=C=CN1 | C=CC.N=CC#CS | +0.83
O=C1CON2C=C12 | C=O.O=C=C1C=N1 | -0.47
CC1CC(S)=C=CN1 | C#CC(=C)S.CC=N | +0.74
CCC1=COC=NC1 | C#N.C=C(C=O)CC | +0.62
CC1=C=CC(Br)S[SiH2]1 | CC#C/C=C/Br.[SiH2]=S | +1.25
CC1=C=C(C)C(C)NO1 | CC#CC(C)=O.CC=N | -1.50